Easiest computed reactions found for COCOCS(C)=O, by partner (electronic energies, gas phase; relative to separate molecules; products apart, ions in contact; closed-shell steps only; ±0.8 kcal/mol)

- hydrogen chloride → COCOCSC.OCl (barrier 50.5 kcal/mol, reaction energy +26.4 kcal/mol)
- trimethylphosphine → COCOC[S+](C)C.CP(C)[O-] (barrier 71.7 kcal/mol, reaction energy +14.5 kcal/mol)
- methyl vinyl ether → [CH2-][S+](COCOC)OC(C)OC (barrier 60.3 kcal/mol, reaction energy +9.5 kcal/mol)
- hydrogen fluoride → COCOCF.CSO (barrier 38.6 kcal/mol, reaction energy -0.1 kcal/mol)
- hydrogen sulfide → COCOCSC.OS (barrier 61.7 kcal/mol, reaction energy -0.3 kcal/mol)
- formonitrile oxide → C=O.CSO.[C-]#[N+]OCOC (barrier 44.3 kcal/mol, reaction energy +26.6 kcal/mol)
- cyclopentadiene → COCO[CH-][S+](C)OC1C=CCC1 (barrier 63.4 kcal/mol, reaction energy +21.0 kcal/mol)
- formic acid → COCO[CH-][S+](C)OC(O)O (barrier 47.5 kcal/mol, reaction energy +26.9 kcal/mol)